Calculated reactions, lowest barriers found (gas phase, no zero-point energy; products apart)

Reactions of CC(N)N(C)C1=CC1
- CC=N.CN=C1CC1: barrier 44 ± 1 kcal/mol   ΔE = 3 ± 1 kcal/mol
- C=CN.CN=C1CC1: barrier 52 ± 1 kcal/mol   ΔE = 6 ± 1 kcal/mol
- CC=N.CNC1=CC1: barrier 64 ± 1 kcal/mol   ΔE = 18 ± 1 kcal/mol
- C=CN(C)C1=CC1.N: barrier 74 ± 1 kcal/mol   ΔE = 14 ± 1 kcal/mol  (loss of ammonia)
- C.CN(C=N)C1=CC1: barrier 96 ± 2 kcal/mol   ΔE = 7 ± 1 kcal/mol  (loss of methane)